Computed reactions, easiest found (gas phase, no zero-point energy; relative to separate molecules; machine-learned potential)

**C[SiH2][C@@]1(C)NO[C@]1(N)O**
→ C[SiH2]C(C)(NO)C(N)=O: energy change -105 ± 3 kJ/mol   barrier 108 ± 3 kJ/mol
→ C[SiH2]C(C)(NO)C(=N)O: energy change -52 ± 3 kJ/mol   barrier 163 ± 3 kJ/mol


**CC1C=C(O)NC1**
→ CC(C=C=O)CN: energy change 38 ± 2 kJ/mol   barrier 183 ± 2 kJ/mol
→ CC1CNC(=O)C1: energy change -113 ± 2 kJ/mol   barrier 209 ± 2 kJ/mol
→ C=[NH+][C-](O)/C=C/C: energy change 179 ± 2 kJ/mol   barrier 301 ± 9 kJ/mol
→ CC1CN=C(O)C1: energy change -64 ± 2 kJ/mol   barrier 319 ± 2 kJ/mol
→ CC1C=C([OH2+])[N-]C1: energy change 315 ± 2 kJ/mol   barrier 330 ± 2 kJ/mol


**CC1=CB1CN.CCc1ncco1**
→ CC[C@@]12N=C[C@@H](O1)[C@@]1(C)B(CN)[C@H]12: energy change 4 ± 4 kJ/mol   barrier 116 ± 4 kJ/mol
→ CCC1(CC2=CB2CN)N=CCO1: energy change -20 ± 4 kJ/mol   barrier 251 ± 4 kJ/mol
→ C[C@@H](/C=B\CN)[C@@H](C)c1ncco1: energy change -7 ± 4 kJ/mol   barrier 282 ± 4 kJ/mol